Calculated reactions and barriers (gas phase, electronic energies; products apart; closed-shell steps only)

reactant: N=CC(=[CH2:1])[CH:2](N)[N:3](N)[CH3:4]
product: N=C/C([CH3:1])=[CH:2]/N.N[N:3]=[CH2:4]
bonds: broken C2–N3, C4–H5; formed C1–H5
reaction energy: 12 ± 3 kJ/mol
barrier: 197 ± 3 kJ/mol

reactant: CN(C(N)C(C=N)=[CH2:1])[NH2:2]
product: C[N+](C(N)/C(=C\[NH-])[CH3:1])=[NH:2]
bonds: broken N2–H3; formed C1–H3
reaction energy: 155 ± 9 kJ/mol
barrier: 199 ± 3 kJ/mol

reactant: C=C(C=N)[CH:1]([NH2:2])[N:3](C)N
product: C=C(C=N)[CH:1]=[NH:2].C[NH:3]N
bonds: broken C1–N3, N2–H4; formed N3–H4
reaction energy: 70 ± 3 kJ/mol
barrier: 238 ± 3 kJ/mol

reactant: CC[C@@:1]1(OP)[CH2:2][C@@H:3]1C
product: CC[C:1](OP)=[C:3](C)[CH3:2]
bonds: broken C1–C2, C3–H4; formed C2–H4
reaction energy: -37 ± 2 kJ/mol
barrier: 293 ± 2 kJ/mol

reactant: CCC(C(=S)CN)[NH:1][N:2]=[NH:3]
product: CCC(C(=S)CN)[NH2:1].[N:2]#[N:3]
bonds: broken N1–N2, N3–H4; formed N1–H4
reaction energy: -253 ± 3 kJ/mol
barrier: 154 ± 3 kJ/mol

reactant: CC[CH:1](N[N:2]=[NH:3])C(CN)=[S:4]
product: CC[c:1]1[nH][nH:2][nH:3][s:4]c1CN
bonds: broken C1–H5; formed N2–H5, N3–S4
reaction energy: 37 ± 3 kJ/mol
barrier: 222 ± 3 kJ/mol

reactant: CC[CH:1](N[N:2]=[NH:3])C(CN)=[S:4]
product: CC[C:1]1=C(CN)[S:4][N:2]([NH2:3])N1
bonds: broken C1–H5; formed N2–S4, N3–H5
reaction energy: 31 ± 3 kJ/mol
barrier: 295 ± 4 kJ/mol

reactant: C[CH2:1][CH:2](C(=S)CN)[NH:3]N=N
product: C[CH3:1].N=N/[N:3]=[CH:2]\C(=S)CN
bonds: broken C1–C2, N3–H4; formed C1–H4
reaction energy: 107 ± 3 kJ/mol
barrier: 423 ± 3 kJ/mol